Calculated reactions (gas phase, no zero-point energy; relative to separate molecules; products in contact)

C1=[N:4]CN[CH:3]=N1.CNOC[CH:1]=[O:2] → CNOC[C@@H:1]1[O:2][C@H:3]2N=C[N:4]1CN2 ([4+2] cycloaddition): formed C1–N4, O2–C3; activation energy 28.2 ± 0.9 kcal/mol; energy change -1.2 ± 0.9 kcal/mol

C1=NC=[N:2]CN1.C[NH:1]OCC=O → C1=NC=[NH+]C[NH:2]1.C[N-:1]OCC=O (hydrogen transfer between molecules): broken N1–H3; formed H3–N2; activation energy 41.0 ± 2.2 kcal/mol; energy change 40.4 ± 2.2 kcal/mol